Calculated reactions (gas phase, electronic energies; closed-shell steps only)

reactant: NCCCC(F)F
product: F.NCC/C=C/F
barrier: 68.2 ± 0.5 kcal/mol

reactant: NCCCC(F)F
product: F.NCC/C=C\F
barrier: 68.4 ± 0.5 kcal/mol

reactant: NCCCC(F)F
product: C=CCC(F)F.N
barrier: 69.2 ± 0.5 kcal/mol

reactant: NCCCC(F)F
product: F.FC1CCCN1
barrier: 71.4 ± 0.5 kcal/mol

reactant: NCCCC(F)F
product: C=CC(F)F.CN
barrier: 84.9 ± 2.1 kcal/mol

reactant: NCCCC(F)F
product: C=N.CCC(F)F
barrier: 86.0 ± 2.1 kcal/mol

reactant: NCCCC(F)F
product: NCCC(F)CF
barrier: 104.4 ± 0.5 kcal/mol

reactant: NCCCC(F)F
product: N=CCCC(F)F.[H][H]
barrier: 107.1 ± 0.5 kcal/mol

reactant: NCCCC(F)F
product: C=CF.NCCF
barrier: 111.5 ± 0.5 kcal/mol


reactant: CCF
product: C=C.F
barrier: 63.2 ± 0.2 kcal/mol

reactant: CCF
product: C=CF.[H][H]
barrier: 115.4 ± 0.2 kcal/mol


reactant: NC(=O)CCC(F)F
product: N=C(O)CCC(F)F
barrier: 47.1 ± 0.6 kcal/mol

reactant: NC(=O)CCC(F)F
product: N/C(O)=C/CC(F)F
barrier: 70.2 ± 0.6 kcal/mol

reactant: NC(=O)CCC(F)F
product: F.NC(=O)C/C=C\F
barrier: 70.3 ± 0.6 kcal/mol

reactant: NC(=O)CCC(F)F
product: N[C@@]1(O)C[C@@H]1C(F)F
barrier: 76.4 ± 0.6 kcal/mol

reactant: NC(=O)CCC(F)F
product: NC1(O)CCC1(F)F
barrier: 84.3 ± 0.6 kcal/mol

reactant: NC(=O)CCC(F)F
product: CCC(F)F.N=C=O
barrier: 87.3 ± 0.6 kcal/mol

reactant: NC(=O)CCC(F)F
product: NC(=O)CC(F)CF
barrier: 104.6 ± 0.6 kcal/mol


reactant: CC(=O)NCCC1CCC1
product: C=C(O)NCCC1CCC1
barrier: 66.6 ± 0.7 kcal/mol

reactant: CC(=O)NCCC1CCC1
product: C=C.C=CCCNC(C)=O
barrier: 68.7 ± 2.1 kcal/mol

reactant: CC(=O)NCCC1CCC1
product: C=CC(C)CCNC(C)=O
barrier: 81.1 ± 2.1 kcal/mol

reactant: CC(=O)NCCC1CCC1
product: C.O=C=NCCC1CCC1
barrier: 85.7 ± 0.7 kcal/mol

reactant: CC(=O)NCCC1CCC1
product: C=CC1CCC1.CC(N)=O
barrier: 89.9 ± 0.7 kcal/mol

reactant: CC(=O)NCCC1CCC1
product: C=NC(C)=O.CC1CCC1
barrier: 99.6 ± 0.7 kcal/mol


reactant: NCCC[N+](=O)[O-]
product: C=CCN.O=NO
barrier: 51.9 ± 0.5 kcal/mol

reactant: NCCC[N+](=O)[O-]
product: NCCCON=O
barrier: 65.2 ± 0.5 kcal/mol

reactant: NCCC[N+](=O)[O-]
product: NCC/C=[N+](\[O-])O
barrier: 66.9 ± 0.5 kcal/mol

reactant: NCCC[N+](=O)[O-]
product: NCC/C=[N+](/[O-])O
barrier: 71.1 ± 0.5 kcal/mol


reactant: N#Cc1ccc(CCC(F)F)cc1
product: F.N#Cc1ccc(C/C=C\F)cc1
barrier: 69.2 ± 0.9 kcal/mol


reactant: CC(C)CCc1ccco1
product: CC1(C)CCC12C=CCO2
barrier: 77.8 ± 0.4 kcal/mol

reactant: CC(C)CCc1ccco1
product: CC(C)[C@@H]1C[C@@]12C=CCO2
barrier: 82.9 ± 0.4 kcal/mol

reactant: CC(C)CCc1ccco1
product: C=C=CC(=O)CCC(C)C
barrier: 91.8 ± 0.4 kcal/mol

reactant: CC(C)CCc1ccco1
product: C[C@@H]1CC[C@@H]2C=C[C@@H](C1)O2
barrier: 92.0 ± 0.4 kcal/mol


reactant: CC(=O)CCCCC(=O)O
product: CC1(O)CCCC=C(O)O1
barrier: 44.2 ± 0.4 kcal/mol

reactant: CC(=O)CCCCC(=O)O
product: C/C(O)=C\CCCC(=O)O
barrier: 70.4 ± 0.4 kcal/mol

reactant: CC(=O)CCCCC(=O)O
product: C[C@@]1(O)CCC[C@H]1C(=O)O
barrier: 75.8 ± 0.4 kcal/mol

reactant: CC(=O)CCCCC(=O)O
product: CCCCC(C)=O.O=C=O
barrier: 79.0 ± 0.4 kcal/mol

reactant: CC(=O)CCCCC(=O)O
product: CC(=O)CCCC=C(O)O
barrier: 79.9 ± 0.4 kcal/mol

reactant: CC(=O)CCCCC(=O)O
product: CC(=O)CCCC=C=O.O
barrier: 80.1 ± 0.4 kcal/mol

reactant: CC(=O)CCCCC(=O)O
product: CCCC(C(C)=O)C(=O)O
barrier: 94.7 ± 0.4 kcal/mol


reactant: CSCCc1ccc(N)cc1
product: CSCCC1=CCC(=N)C=C1
barrier: 81.7 ± 0.8 kcal/mol


reactant: [SiH3]CCc1ccco1
product: C1=CC2(CC[SiH2]2)OC1
barrier: 50.5 ± 0.6 kcal/mol

reactant: [SiH3]CCc1ccco1
product: C=C1CC=CO1.C=[SiH2]
barrier: 75.3 ± 0.6 kcal/mol

reactant: [SiH3]CCc1ccco1
product: [SiH2-]CCC1=CCC=[O+]1
barrier: 80.0 ± 2.1 kcal/mol

reactant: [SiH3]CCc1ccco1
product: O/C=C\C=C=CC[SiH3]
barrier: 86.0 ± 0.6 kcal/mol

reactant: [SiH3]CCc1ccco1
product: [SiH3]C/C=C1/C=CCO1
barrier: 87.0 ± 0.6 kcal/mol


reactant: CC(=O)CC[SiH3]
product: CC1CC[SiH2]O1
barrier: 46.5 ± 0.4 kcal/mol

reactant: CC(=O)CC[SiH3]
product: C/C(O)=C\C[SiH3]
barrier: 68.3 ± 0.4 kcal/mol

reactant: CC(=O)CC[SiH3]
product: C=C(O)CC[SiH3]
barrier: 69.1 ± 0.4 kcal/mol

reactant: CC(=O)CC[SiH3]
product: C=C(C)O.C=[SiH2]
barrier: 74.0 ± 0.4 kcal/mol

reactant: CC(=O)CC[SiH3]
product: C[SiH2]CCC=O
barrier: 78.8 ± 0.5 kcal/mol

reactant: CC(=O)CC[SiH3]
product: O=C1CC[SiH2]C1.[H][H]
barrier: 79.6 ± 0.4 kcal/mol

reactant: CC(=O)CC[SiH3]
product: C1C[SiH2]1.CC=O
barrier: 81.8 ± 0.5 kcal/mol

reactant: CC(=O)CC[SiH3]
product: C=C[SiH3].CC=O
barrier: 84.8 ± 0.5 kcal/mol

reactant: CC(=O)CC[SiH3]
product: C.O=C=CC[SiH3]
barrier: 87.5 ± 0.4 kcal/mol


reactant: N#CCCCCCO
product: C=CCCCC#N.O
barrier: 71.3 ± 0.6 kcal/mol

reactant: N#CCCCCCO
product: C=C=N.C=CCCO
barrier: 72.2 ± 0.6 kcal/mol

reactant: N#CCCCCCO
product: N#CCCCCC=O.[H][H]
barrier: 91.7 ± 0.6 kcal/mol

reactant: N#CCCCCCO
product: OCCC1CC[C]N1
barrier: 92.8 ± 0.6 kcal/mol

reactant: N#CCCCCCO
product: C=O.CCCCC#N
barrier: 93.4 ± 0.6 kcal/mol

reactant: N#CCCCCCO
product: N=C=CCCCCO
barrier: 93.5 ± 0.6 kcal/mol

reactant: N#CCCCCCO
product: N=C1CCCC1CO
barrier: 96.4 ± 0.6 kcal/mol